Lowest calculated barriers found (electronic energies, gas phase; reactants and products apart; closed-shell steps only; machine-learned potential)

reaction, barrier, reaction energy (kJ/mol)
C[C@@H]1N=N[C@@H]1Cl.ONC/N=C\F>>CC1C(Cl)=NN1N(CF)CNO  230 ± 4  1 ± 4
C[C@@H](O)[C@@](C)(CP)CS>>C=CC(C)(CP)CS.O  295 ± 3  66 ± 3
C[C@@H](O)[C@@](C)(CP)CS>>C=S.C[C@@H](O)[C@@H](C)CP  326 ± 3  116 ± 3
C[C@@H](O)[C@@](C)(CP)CS>>CC(OP)C(C)(C)CS  355 ± 3  -29 ± 3
C[C@@H](O)[C@@](C)(CP)CS>>C.CC(C=O)(CP)CS  379 ± 3  46 ± 3
C=C[C@@](C)(Cl)[C@@H](N)NO>>C/C=C(\C)Cl.N/C=N/O  190 ± 3  24 ± 3
C=C[C@@](C)(Cl)[C@@H](N)NO>>C/C=C(/C)Cl.N=CNO  216 ± 3  44 ± 3
C=C[C@@](C)(Cl)[C@@H](N)NO>>C=CC(=C)C(N)NO.Cl  237 ± 3  70 ± 3
C=C[C@@](C)(Cl)[C@@H](N)NO>>C=CC(C)(Cl)/C=N/O.N  242 ± 3  24 ± 3
C=C[C@@](C)(Cl)[C@@H](N)NO>>C=CC(C)(Cl)C=N.NO  242 ± 3  82 ± 3
C=C[C@@](C)(Cl)[C@@H](N)NO>>C=CC(C)(Cl)C(=N)N.O  260 ± 3  -145 ± 3
C=C[C@@](C)(Cl)[C@@H](N)NO>>C=CC(C)(Cl)/C=N\O.N  261 ± 3  35 ± 3
C#CCCC(C#N)CC=O>>N#C[C@@H]1CC=C=C[C@@H](O)C1  193 ± 3  17 ± 3
C#CCCC(C#N)CC=O>>C#CC=C.N=C=CCC=O  290 ± 3  211 ± 3
C#CCCC(C#N)CC=O>>C#CCC[C@@H]1C(=N)[C@H]1C=O  386 ± 3  150 ± 3
C#CCCC(C#N)CC=O>>C#CC/C=C/CC=O.C#N  413 ± 3  127 ± 3
C#CCCC(C#N)CC=O>>C#CCC/C=C/C=O.C#N  429 ± 3  109 ± 3
CP(C)C1(C)OC1=C=O>>CC(=C=C=O)OP(C)C  152 ± 9  -177 ± 3
CP(C)C1(C)OC1=C=O>>CC(=O)C(=C=O)P(C)C  166 ± 9  -248 ± 3
C[C@@H]1CN=C[Si@H]1C>>C[C@@H]1CN[C][Si@H]1C  329 ± 2  145 ± 2
C[C@@H]1CN=C[Si@H]1C>>C=C[SiH](C)CN=C  357 ± 2  71 ± 2
CC[C@@H]1NC[C@@H](C)O1>>CC/C=N/CC(C)O  235 ± 3  22 ± 2
CC[C@@H]1NC[C@@H](C)O1>>CC/C=N/CC(C)=O.[H][H]  325 ± 2  123 ± 2
CC[C@@H]1NC[C@@H](C)O1>>CC/C=N/C.CC=O  392 ± 2  96 ± 2
CC/C(C)=N\OCNN>>C=NN.CCC(C)N=O  239 ± 3  126 ± 3
CC/C(C)=N\OCNN>>C=C(CC)NOCNN  311 ± 3  68 ± 3